Computed barriers and reaction energies (gas phase, electronic energies; products apart; ±3 kJ/mol)

CCC(=O)C(C)C(=[NH:1])[OH:2]>>CCC(=O)C(C)C([NH2:1])=[O:2]
broken O2–H3; formed N1–H3
Ea = 146 kJ/mol; ΔE = -56 kJ/mol

CCC(=[O:1])[CH:2](C)[C:3](=N)[OH:4]>>CC/C([OH:1])=[CH:2]/C.N=[C:3]=[O:4]
broken C2–C3, O4–H5; formed O1–H5
Ea = 149 kJ/mol; ΔE = 61 kJ/mol

CC[C:1](C(C)C(=[NH:3])[OH:4])=[O:2]>>CC[C@:1]1([OH:2])[C@@H](C)C(=[O:4])[NH:3]1
broken O4–H5; formed C1–N3, O2–H5
Ea = 169 kJ/mol; ΔE = 3 kJ/mol

CCC(=O)[CH:1](C)C(O)=[NH:2]>>CCC(=O)/[C:1](C)=C(/O)[NH2:2]
broken C1–H3; formed N2–H3
Ea = 265 kJ/mol; ΔE = 2 kJ/mol

CCC(=O)C(C)[C:1](=[NH:2])[OH:3]>>CCC(=O)C(C)[C:1]#[N:2].[OH2:3]
broken C1–O3, N2–H4; formed O3–H4
Ea = 269 kJ/mol; ΔE = 38 kJ/mol

CCC(=O)[CH:1](C)[C:2](=N)[OH:3]>>CCC(=O)[C:1](C)=[C:2]=N.[OH2:3]
broken C1–H4, C2–O3; formed O3–H4
Ea = 326 kJ/mol; ΔE = 116 kJ/mol